Calculated start, saddle point and product (gas phase, electronic energies; from a machine-learned potential, ±2 kJ/mol)

C[C@H](O)[C@@H](C)CC=N → C[C@@H]1O[C@@H](N)C[C@@H]1C

Start (Å)
C 1.34 1.01 1.74
C 0.52 0.00 0.97
O 1.45 -0.89 0.38
C -0.41 0.66 -0.07
C 0.37 1.28 -1.23
C -1.49 -0.32 -0.56
C -0.95 -1.54 -1.25
N -1.04 -2.74 -0.84
H 1.93 0.51 2.50
H 0.69 1.75 2.23
H 2.02 1.54 1.07
H -0.11 -0.55 1.68
H 1.00 -1.69 0.09
H -0.94 1.45 0.46
H 1.03 2.06 -0.88
H -0.32 1.72 -1.95
H 0.97 0.54 -1.74
H -2.10 -0.64 0.29
H -2.14 0.21 -1.26
H -0.42 -1.37 -2.18
H -1.56 -2.78 0.03

Saddle point (Å), 189 kJ/mol above the start
C 1.50 0.77 1.52
C 0.40 -0.02 0.85
O 0.95 -1.01 -0.02
C -0.57 0.78 -0.03
C 0.15 1.64 -1.06
C -1.42 -0.32 -0.70
C -0.52 -1.49 -0.99
N -0.62 -2.69 -0.35
H 2.10 0.13 2.15
H 1.08 1.57 2.13
H 2.16 1.21 0.77
H -0.20 -0.53 1.63
H 0.48 -2.13 0.18
H -1.20 1.41 0.60
H 0.72 2.43 -0.58
H -0.57 2.11 -1.72
H 0.83 1.04 -1.66
H -2.22 -0.65 -0.04
H -1.87 0.06 -1.62
H -0.01 -1.50 -1.95
H -1.34 -2.62 0.36

Product (Å), -54 kJ/mol from the start
C 1.55 0.96 1.40
C 0.36 0.16 0.93
O 0.83 -0.95 0.17
C -0.63 0.86 -0.01
C 0.05 1.71 -1.08
C -1.32 -0.36 -0.61
C -0.21 -1.42 -0.70
N -0.71 -2.73 -0.39
H 2.18 0.35 2.03
H 1.22 1.83 1.97
H 2.14 1.30 0.55
H -0.20 -0.21 1.80
H 0.04 -3.40 -0.42
H -1.33 1.47 0.56
H 0.54 2.58 -0.65
H -0.69 2.06 -1.80
H 0.80 1.13 -1.62
H -2.10 -0.73 0.07
H -1.79 -0.17 -1.57
H 0.22 -1.47 -1.70
H -1.10 -2.74 0.55

Changing bonds at start, saddle and product (Å; atoms numbered as listed): O3–H13 0.96, 1.23, 2.64; O3–C7 2.97, 1.82, 1.44; N8–H13 2.47, 1.35, 1.01